Substituent effects on [R]C[Si](C)(C)Cl with methanethiol, computed (gas phase, no zero-point energy; reactants and products apart; closed-shell steps only; lowest routes found; ±0.6 kcal/mol)

R = fluoromethyl: CS.C[Si](C)(Cl)CCF → C.CS[Si](C)(Cl)CCF

| R | barrier (kcal/mol) | reaction energy (kcal/mol) |
|---|---|---|
| difluoromethyl | 56 | -16 |
| methoxymethyl | 56 | -16 |
| fluoromethyl | 57 | -16 |
| methoxy | 57 | -17 |
| methyl | 60 | -17 |
| bromo | 60 | -15 |
| methoxycarbonyl | 63 | -16 |